Loss of methane: 12 computed examples (electronic energies, gas phase; products apart; closed-shell steps only)

(barrier, reaction energy; kcal/mol)
- CSC1=C(C)C=CCCC1 → C.C=C1C=CCCCC1=S: 65 ± 2, 16 ± 1
- C[SiH](N)C(=N)N → C.N=C1N[SiH]1N: 73 ± 1, 31 ± 1
- CSC1=C(NO)C(C)CC1 → C.CC1CCC(=S)/C1=N\O: 73 ± 1, 3 ± 1
- C/N=C(C)/C=C\N → C.CN=C=CC=N: 81 ± 1, 33 ± 1
- CC[C@@]1(C)N(C)CC[C@]1(C)N → C.CC[C@@]1(C)N=CC[C@]1(C)N: 82 ± 2, 4 ± 1
- C[C@@H](N)[C@@](C)(N)[C@@H](C)O → C.C[C@@H](N)C(=N)[C@@H](C)O: 86 ± 2, 10 ± 1
- C/C=N/S/C=C(\C)O → C.C/C=N/SC=C=O: 89 ± 1, 15 ± 1
- COCOCC(C)(C)N → C.CC(C)(N)COC=O: 90 ± 2, -18 ± 1
- CC(N)OC1(CC=S)CC1 → C.N=COC1(CC=S)CC1: 90 ± 1, 11 ± 1
- CCC(NCOC)N(C)C → C.CCC(NC=O)N(C)C: 91 ± 2, -20 ± 1
- CC#CC(CF)OC → C.CC#CC(=O)CF: 91 ± 2, -2 ± 1
- CC(=N)CC(C)(F)CS → C.CC(F)(CS)CC#N: 100 ± 1, 6 ± 1